Loss of hydrogen, calculated (electronic energies, gas phase; relative to separate molecules; closed-shell steps only; from a machine-learned potential, ±0.5 kcal/mol)

barrier in kcal/mol
- [BH3-]/[O+]=C\CC(=O)O → BO/C=C/C(=O)O.[H][H]: 20
- C1=CPOC1 → [H][H].c1copc1: 38
- CC(O)([SiH3])C#N → CC1(C#N)O[SiH2]1.[H][H]: 62
- BO.CC(=O)/C=C/c1ccncc1 → B=O.CC(=O)/C=C/c1ccncc1.[H][H]: 64
- CC(=S)N(C)O → C=[N+]([O-])C(C)=S.[H][H]: 79
- CCC(O)C#N → CCC(=O)C#N.[H][H]: 96
- C=CC(=O)CO → C=CC(=O)C=O.[H][H]: 99
- N#CC(O)CCCl → N#CC(=O)CCCl.[H][H]: 102
- CCC(CC)(CN)NS → CCC(C=N)(CC)NS.[H][H]: 105
- CNC(F)COC → C/N=C(\F)COC.[H][H]: 106